Calculated relative energies of isomers, kcal/mol (gas phase, no zero-point energy; best shapes found; from a machine-learned potential, ±0.6 kcal/mol)

FC1C=CC=CC1 < FC1=CCCC=C1 < FC1C=CCC=C1 < FC1=C[C@H]2C[C@H]2C1 < F[C@H]1[C@H]2C=CC[C@@H]12 < F[C@H]1[C@H]2[C@@H]3C[C@@H]3[C@@H]12
0.0, 0.6, 0.8, 12.9, 16.2, 42.8

C[C@H]1CCO[C@@](C)(Br)C1 < C[C@@H]1C[C@@H](C)[C@@H](Br)CO1 < C[C@H]1CCO[C@@H](CBr)C1 < C[C@@H](CC=O)C[C@H](C)Br < C=C[C@H](C)C[C@@](C)(O)Br < C/C(Br)=C\C(C)CCO < C=C(Br)OCCC(C)C
0.0, 2.3, 3.3, 5.5, 13.8, 17.9, 25.3

OC[C@@H]1C=C[C@@H](c2cccs2)C=C1 < C1=C[C@@H](c2cccs2)C[C@@H]2OC[C@H]12 < OCC1=C[C@H]2[C@@H](C1)[C@@H]2c1cccs1
0.0, 8.2, 9.3

CCC(C)(F)NC(C)=S < CCC(C)(F)/N=C(/C)S < C=C([S-])[NH2+]C(C)(F)CC
0.0, 10.7, 36.3